Calculated relative energies of isomers, kcal/mol (gas phase, no zero-point energy; best shapes found; ±0.6 kcal/mol)

| isomer | energy |
|---|---|
| C[C@]12C=NC[C@@]1(Br)OC2 | 0 |
| CC1=C(Br)OCCN=C1 | 3 |
| CC1=C(Br)COCN=C1 | 4 |
| C[C@]1(Br)C=NC[C@]12CO2 | 7 |
| C[C@]12C=NCO[C@@]1(Br)C2 | 8 |
| C=N/C=C(/C)C1(Br)CO1 | 25 |
| CC(/C=N\CBr)=C1\CO1 | 35 |

---

| isomer | energy |
|---|---|
| CNC(S)(SC)C(=O)O | 0 |
| C[NH2+]C([S-])(SC)C(=O)O | 9 |
| CNC1(SC)SC1(O)O | 17 |